Easiest reactions found, calculated (electronic energies, gas phase; products apart; closed-shell steps only)

Start: C[C@H]1OC[C@H]2[C@H](C)[C@@]12C

| product | reaction energy (kcal/mol) | barrier (kcal/mol) | kind |
|---|---|---|---|
| CCC1=C(C)C(C)OC1 | -7 ± 1 | 71 ± 1 |  |


Start: S[SiH]1CC/C1=N/Cl

| product | reaction energy (kcal/mol) | barrier (kcal/mol) | kind |
|---|---|---|---|
| N#CCC[SiH](S)Cl | -73 ± 1 | 24 ± 1 |  |
| ClN[C@]12CC[Si@H]1S2 | 20 ± 1 | 61 ± 1 |  |


Start: C#C/C(=N/C)C(S)(C#N)NC

| product | reaction energy (kcal/mol) | barrier (kcal/mol) | kind |
|---|---|---|---|
| C#C/C(=N/C)C([S-])(C#N)[NH2+]C | 11 ± 1 | 25 ± 1 | [1,3] hydrogen shift |


Start: C/C(N)=C/CS

| product | reaction energy (kcal/mol) | barrier (kcal/mol) | kind |
|---|---|---|---|
| C=CC(C)=N.S | 18 ± 1 | 33 ± 1 | loss of hydrogen sulfide |
| CC(=N)CCS | -2 ± 1 | 39 ± 1 |  |
| C[C@H](N)[C@H]1CS1 | 3 ± 1 | 61 ± 1 |  |
| CC(=N)/C=C/S.[H][H] | 31 ± 1 | 64 ± 1 | loss of hydrogen |


Start: CN(CC(C)(N)C=S)OCO

| product | reaction energy (kcal/mol) | barrier (kcal/mol) | kind |
|---|---|---|---|
| C=O.CN(O)CC(C)(N)C=S | 20 ± 1 | 36 ± 1 | loss of formaldehyde |
| CN(OCO)[C@H]1SC[C@@]1(C)N | -2 ± 1 | 56 ± 1 |  |
| C/N=C/C(C)(N)C=S.OCO | -19 ± 1 | 58 ± 1 |  |
| C=NCC(C)(N)C=S.OCO | -16 ± 1 | 61 ± 1 |  |


Start: CC/C(SC)=C(\C)N

| product | reaction energy (kcal/mol) | barrier (kcal/mol) | kind |
|---|---|---|---|
| CC/C([S-])=C(\C)[NH2+]C | 20 ± 1 | 59 ± 2 | [1,4] shift of a group |
| C.CCC(=S)C(C)=N | 14 ± 1 | 62 ± 1 | loss of methane |
| C.C=C(N)C(=C)SC | 21 ± 1 | 79 ± 2 | loss of methane |
| C/C=C(/SC)C(C)=N.[H][H] | 34 ± 1 | 92 ± 1 | loss of hydrogen |


Start: C/C=C(/CCl)[SH+]C1=C(Cl)[N-]C1F

| product | reaction energy (kcal/mol) | barrier (kcal/mol) | kind |
|---|---|---|---|
| C/C=C(/CCl)S[C@H]1C(Cl)=N[C@H]1F | -52 ± 1 | 26 ± 1 | [1,2] hydrogen shift |


Start: CN1OCC[C@H](N)[C@H]1[SiH3]

| product | reaction energy (kcal/mol) | barrier (kcal/mol) | kind |
|---|---|---|---|
| C/N=C/C(N)CCO[SiH3] | -47 ± 1 | 47 ± 1 |  |
| CN([SiH3])[C@H]1OCC[C@@H]1N | -43 ± 1 | 48 ± 1 |  |


Start: C=C1NC/C(=N/COC)O1

| product | reaction energy (kcal/mol) | barrier (kcal/mol) | kind |
|---|---|---|---|
| C=C=NC/C(O)=N/COC | 16 ± 1 | 60 ± 1 |  |
| COC/N=C1/CN=C(C)O1 | -15 ± 1 | 63 ± 1 | [1,3] hydrogen shift |
| COC/N=C1/CNC(=O)C1 | -23 ± 1 | 67 ± 1 | [1,3] shift of a group |
| CO/C=N/[C@]12CN[C@@]1(C)O2 | 22 ± 1 | 75 ± 1 |  |
| CO/C=N\[C@]12CN[C@@]1(C)O2 | 35 ± 1 | 76 ± 1 |  |
| COC[N-]c1c[nH+]c(C)o1 | 15 ± 1 | 78 ± 1 | [1,4] hydrogen shift |
| C=C1NC=C(NCOC)O1 | 11 ± 1 | 80 ± 1 | [1,3] hydrogen shift |


Start: CC(=N)N(C)NC=O

| product | reaction energy (kcal/mol) | barrier (kcal/mol) | kind |
|---|---|---|---|
| C/C(N)=[N+](C)/N=C\[O-] | 5 ± 1 | 16 ± 1 | [1,4] hydrogen shift |
| CC1=NC(O)NN1C | 3 ± 1 | 46 ± 1 |  |
| C=NC(C)=N.N=CO | 10 ± 1 | 66 ± 1 |  |
| C/N=C(/C)NOC=N | 34 ± 1 | 71 ± 1 | [3,3] sigmatropic shift |


Start: COc1ccc(C(Br)CO)cc1

| product | reaction energy (kcal/mol) | barrier (kcal/mol) | kind |
|---|---|---|---|
| C=O.COC1=CC/C(=C/Br)C=C1 | 52 ± 1 | 64 ± 1 | loss of formaldehyde |
| C=C(Br)c1ccc(OC)cc1.O | 13 ± 1 | 74 ± 1 | loss of water |
| COC1=CC=C2[C@H](Br)CO[C@H]2C1 | 23 ± 1 | 83 ± 1 |  |
| COC1=CC[C@]2(C=C1)OC[C@H]2Br | 42 ± 1 | 84 ± 1 |  |
| C=O.COc1ccc(CBr)cc1 | 22 ± 1 | 97 ± 1 | loss of formaldehyde |
| COC1C=CC(=C(Br)CO)C=C1 | 35 ± 1 | 101 ± 1 | [1,5] hydrogen shift |


Start: CC[C@](C)(CF)[C@H](C)CF

| product | reaction energy (kcal/mol) | barrier (kcal/mol) | kind |
|---|---|---|---|
| C=C(C)C(C)(CC)CF.F | 10 ± 1 | 61 ± 1 | loss of hydrogen fluoride |